Isomers by computed energy, kJ/mol (gas phase, no zero-point energy; best shapes found; machine-learned potential)

C=CC(=S)N=C=CC < C=C/C(S)=N/C#CC < C=C=C(S)NC#CC
0, 23 ± 2, 142 ± 2

CN1CC(F)C(S[SiH3])=C1C#N < CN1CC(F)C(=S)C1=C=N[SiH3] < CN1CC(F)C(S)=C1C1=N[SiH2]1 < CN1CC(F)=C(S)C1=C=N[SiH3] < CN1C[C@H](F)C(=S)[C@H]1C#[N+][SiH2-]
0, 99 ± 3, 135 ± 3, 144 ± 3, 236 ± 3

CN(Cc1ccncc1)[N+](=O)[O-] < CO/[N+]([O-])=N/Cc1ccncc1 < C=C1C=CN=CC1O/[N+]([O-])=N/C
0, 55 ± 4, 179 ± 4

N=C1CCCC(=S)N1 < NC1=NC(=S)CCC1 < N=C1CCCC(S)=N1 < NC1=CCCC(S)=N1 < C=CCC(N)N=C=S < CCCC(=S)N=C=N < N[C@H]1CC[C@H]2SC2=N1
0, 28 ± 2, 53 ± 2, 74 ± 2, 112 ± 2, 124 ± 2, 187 ± 2

C/C=C1/SBCNC1CC < CCC(NC)C1=C(C)BS1 < CC[C@H]1N(C)[C@@]12SB[C@H]2C < BC(=C)C(=S)C(CC)NC < CC/C(NC)=C1/[SH+][BH-]=C1C
0, 96 ± 3, 101 ± 3, 193 ± 3, 208 ± 3

CN(S)[C@]1(F)CCC[C@H]1N < CN1S[C@]1(C)[C@@H](N)CCF < C=C(C(N)CCF)N(C)S
0, 78 ± 3, 84 ± 3

C=C[C@H]1CC=C[C@H]1NN=O < C=C1[C@H]2CC[C@H]3ON1N[C@H]32 < C=C(N=O)[C@H]1CC=C[C@H]1N < C=C1[C@H]2C[C@@H]3C[C@H]2NN1O3 < C=C1[C@H]2CC=C[C@H]2NN1O
0, 4 ± 3, 11 ± 3, 17 ± 3, 20 ± 3

CC[C@H]1CC[C@H](F)C1 < C/C=C/CCCCF < CC[C@H]1CC[C@@H]1CF
0, 76 ± 2, 89 ± 2

CN1[C@H](F)CO[C@]1(C)N < CN1[C@H](N)COC[C@H]1F < C=C(N)N(C)C(F)CO < C=C([NH-])[NH+](C)C(F)CO
0, 53 ± 3, 70 ± 3, 201 ± 3

O=C(S)C1=NOCO1 < O=NC1=C(S)OCO1 < O=NC1(C(=O)S)CO1 < O=NC1=[O+]COC1[S-]
0, 140 ± 2, 157 ± 2, 267 ± 9